Lowest calculated barriers found (gas phase, electronic energies; reactants and products apart; from a machine-learned potential)

**COC1=CCC1.CS**
* COC1(SC)CCC1, activation energy 35.5 ± 0.6 kcal/mol, energy change -25.5 ± 0.6 kcal/mol
* CO[C@H]1CC[C@@H]1SC, activation energy 51.6 ± 0.6 kcal/mol, energy change -23.1 ± 0.6 kcal/mol
* C.COC1=CCC1S, activation energy 76.8 ± 2.1 kcal/mol, energy change -4.7 ± 0.6 kcal/mol